Easiest reactions found, calculated (gas phase, no zero-point energy; reactants and products apart)

Start: C=C(SN)/C(C)=N\C=S

| product | barrier (kcal/mol) | reaction energy (kcal/mol) |
|---|---|---|
| C=C(SN)C1(C)N=CS1 | 27 ± 1 | +4 ± 1 |


Start: CC(CN)(CO)C(N)=O

| product | barrier (kcal/mol) | reaction energy (kcal/mol) |
|---|---|---|
| CC(CN)(CO)C(=N)O | 50 ± 1 | +15 ± 1 |
| C[C@]1(CN)CO[C@@]1(N)O | 55 ± 1 | +25 ± 1 |
| C/C(CO)=C(\N)O.C=N | 60 ± 1 | +50 ± 1 |
| CC1(CN)COC1=O.N | 60 ± 1 | +25 ± 1 |
| C[C@]1(CO)CN[C@@]1(N)O | 67 ± 1 | +29 ± 1 |
| C/C(=C/N)CO.N[C]O | 84 ± 1 | +67 ± 1 |
| CC(CN)CO.N=C=O | 93 ± 1 | +22 ± 1 |
| C=O.CC(CN)C(N)=O | 94 ± 1 | +23 ± 1 |


Start: NC(CCF)SC(=S)N=C=S

| product | barrier (kcal/mol) | reaction energy (kcal/mol) |
|---|---|---|
| NC(=S)CCF.S=C=NC=S | 38 ± 1 | +10 ± 1 |
| C=CC(N)SC(=S)N=C=S.F | 65 ± 1 | +14 ± 1 |


Start: CCC1=C(C)CC1/C=N\N

| product | barrier (kcal/mol) | reaction energy (kcal/mol) |
|---|---|---|
| C=C(C)/C(=C/C=N\N)CC | 32 ± 1 | -9 ± 1 |
| C=C(C)/C(=C\C=N/N)CC | 36 ± 1 | -6 ± 1 |
| CCC(/C=C/N=N)=C(C)C | 53 ± 1 | -5 ± 1 |
| CCC1=C(C)CC1[C]NN | 80 ± 1 | +41 ± 1 |
| C=C=C(CC)C(C)/C=N\N | 105 ± 1 | +9 ± 1 |


Start: CC[C@H]1[C@H](Cl)[C@@]1(C)F

| product | barrier (kcal/mol) | reaction energy (kcal/mol) |
|---|---|---|
| CC/C=C/C(C)(F)Cl | 44 ± 1 | -11 ± 1 |
| CC/C=C(/C)C(F)Cl | 63 ± 2 | -8 ± 1 |
| C/C=C/C(C)(F)CCl | 63 ± 1 | -11 ± 1 |
| C=C1[C@@H](Cl)[C@@H]1CC.F | 68 ± 1 | +25 ± 1 |
| C=C(F)C(CC)CCl | 71 ± 2 | -8 ± 1 |
| CCC1=CC1(C)F.Cl | 75 ± 1 | +32 ± 1 |
| CCC1C(C)=C1Cl.F | 77 ± 1 | +35 ± 1 |


Start: C=C=CC(N)O.F[C@H]1C[C@@H]1S

| product | barrier (kcal/mol) | reaction energy (kcal/mol) |
|---|---|---|
| C=C(C[C@@H](N)O)S[C@H]1C[C@@H]1F | 49 ± 1 | -37 ± 1 |